Calculated relative energies of isomers, kcal/mol (gas phase, electronic energies; best shapes found; ±0.6 kcal/mol)

C=C1C(CC)=NC/C1=C\C  0.0
C=N/C(CC)=C(/C)C#CC  35.9
C=N/C(=C/C)C(C)=C=CC  38.8
CCC1=NCC(C)=C=C1C  39.5

O=C(Cl)C1(F)CC1  0.0
FC1=C(Cl)OCC1  9.3
O=C=C(F)CCCl  15.6
F[C@@]12CC[C@]1(Cl)O2  28.1